Partners for C=CC(=O)CC(=O)OC: lowest computed barriers found (gas phase, no zero-point energy; reactants and products apart)

- ozone → COC(=O)CC(=O)C1COOO1 (barrier 11 ± 2 kJ/mol, reaction energy -224 ± 2 kJ/mol)
- methylamine → CNC/C=C(\O)CC(=O)OC (barrier 51 ± 3 kJ/mol, reaction energy -63 ± 3 kJ/mol)
- 1,3-butadiene → COC(=O)CC(=O)C1CC=CCC1 (barrier 72 ± 2 kJ/mol, reaction energy -181 ± 2 kJ/mol)
- water → COC(=O)C/C(O)=C/CO (barrier 104 ± 2 kJ/mol, reaction energy -21 ± 2 kJ/mol)
- phosphaethene → C=PCCC(=O)CC(=O)OC (barrier 105 ± 3 kJ/mol, reaction energy -114 ± 3 kJ/mol)
- silane → C/C=C(/CC(=O)OC)O[SiH3] (barrier 107 ± 3 kJ/mol, reaction energy -184 ± 3 kJ/mol)
- hydrogen cyanide → COC(=O)CC1=CCN=CO1 (barrier 108 ± 3 kJ/mol, reaction energy -64 ± 3 kJ/mol)
- imidazole → C1=NC=NC1.C=C/C(O)=C\C(=O)OC (barrier 172 ± 4 kJ/mol, reaction energy 85 ± 4 kJ/mol)
- trimethylamine → COC(=O)C/C(O)=C/CCN(C)C (barrier 222 ± 4 kJ/mol, reaction energy -71 ± 4 kJ/mol)